Isomers by computed energy, kcal/mol (gas phase, electronic energies; best shapes found)

isomer,energy
C=C(C)[CH+]/C=C/CC,0
[CH2+]/C(C)=C/[C@H]1C[C@@H]1C,6 ± 1
C=C([CH2+])/C=C/CCC,32 ± 1

---

isomer,energy
CC1NC=CS[SiH2]1,0
CC1N=CSC[SiH2]1,12 ± 1
CC1NC(S)=C[SiH2]1,13 ± 1
CC1NC=C(S)[SiH2]1,15 ± 1
C[C@H]1N[C@H]2S[C@H]2[SiH2]1,17 ± 1
C[C@H]1N=C[C@@H](S)[SiH2]1,17 ± 1
CC1NCC(=S)[SiH2]1,25 ± 1
C=C[SiH2][C@@H]1S[C@@H]1N,27 ± 1
C[C@H]1[NH+]=C[C@@H](S)[SiH-]1,52 ± 1

---

isomer,energy
C=C(C)O[SiH2]C,0
C[SiH2]CC(C)=O,10 ± 1
C[SiH2]/C=C(/C)O,19 ± 1
C=C(O)C[SiH2]C,23 ± 1

---

isomer,energy
C=CO[SiH2]C,0
C[SiH2]CC=O,12 ± 1
C[SiH2]C1CO1,41 ± 1
C/[SiH]=C/CO,45 ± 1
C/[SiH]=C\CO,45 ± 1

---

isomer,energy
CC[C@H]1N[Si@@](F)(Cl)CP1,0
C/C=C/N[Si](F)(Cl)CP,18 ± 1
CC/C=N/[Si](F)(Cl)CP,19 ± 1
CC/C=N/[Si](F)(P)CCl,52 ± 1

---

isomer,energy
CC(C)(S)C(F)CBr,0
CC(C)(CBr)C(F)S,0
[CH2-]C(F)C(C)(C)[SH+]Br,62 ± 2

---

isomer,energy
CC1=N[C@H]2C[C@]1(C)NS2,0
C[C@H]1N2C=C[C@]1(C)NS2,22 ± 2
C[C@H]1N=CC[C@]1(C)N=S,24 ± 2
C=C/N=C\C/C(C)=N/S,26 ± 2

---

isomer,energy
C=C(C)[C@@H](Br)[C@H](C)CF,0
CC/C=C(/Br)C(C)CF,2 ± 1
C[C@H](CF)[C@H](Br)C1CC1,7 ± 1

---

isomer,energy
C[Si](C)(C)[SiH2]CC(=O)O,0
C=C(O)O[SiH2][Si](C)(C)C,9 ± 1
C[Si](C)(C)[SiH2]C=C(O)O,23 ± 1

---

isomer,energy
CC1(C)CCSC(=O)C1,0
CC1(C)C=C(O)SCC1,15 ± 1
C=CC(C)(C)CC(=O)S,20 ± 1
C=CC(C)(C)CC(O)=S,22 ± 1
CC(C)(CC=O)CC=S,30 ± 1
CC(C)(C=C=O)CCS,30 ± 1